Lowest calculated barriers found (gas phase, no zero-point energy; reactants and products apart; closed-shell steps only; from a machine-learned potential)

From CCON1C(CCl)=CN1N

| product | reaction energy (kJ/mol) | barrier (kJ/mol) | kind |
|---|---|---|---|
| CCO/N=C(/C=N/N)CCl | -189 ± 3 | 9 ± 3 | ring opening |

* * *

From C=C(OC)C1C=CC1=C=O

| product | reaction energy (kJ/mol) | barrier (kJ/mol) | kind |
|---|---|---|---|
| C=C(/C=C/C=C=C=O)OC | -22 ± 2 | 122 ± 2 | ring opening |
| CO[C@]12CC(=O)C3=C[C@H]1[C@@H]32 | 104 ± 2 | 174 ± 2 |  |
| C=C(OC)C1=C[C@H]2C(=O)[C@@H]12 | 71 ± 2 | 281 ± 2 |  |
| CO[C@]12C[C@@H]3C=C(C1=O)[C@@H]32 | 134 ± 2 | 286 ± 2 |  |
| C=C(OC)C1=C(C=O)C=C1 | 86 ± 2 | 301 ± 2 | [1,3] hydrogen shift |

* * *

From C=CCC(C)(C#CCN)CC

| product | reaction energy (kJ/mol) | barrier (kJ/mol) | kind |
|---|---|---|---|
| C=C(C#CCN)CC.C=CC | 88 ± 3 | 253 ± 3 | loss of propene |
| C#CC(C)(CC)CC=C.C=N | 101 ± 3 | 359 ± 3 |  |

* * *

From CCON1C=C1.F/C=C(/F)CCl

| product | reaction energy (kJ/mol) | barrier (kJ/mol) | kind |
|---|---|---|---|
| CCON1C[C@H]1[C@@H](F)/C(F)=C/Cl | -245 ± 4 | 104 ± 4 | addition |

* * *

From C=C1CCBO1.N=CC(O)ON

| product | reaction energy (kJ/mol) | barrier (kJ/mol) | kind |
|---|---|---|---|
| NO[C@H](O)[C@@H](N)CC1=CCBO1 | -94 ± 4 | 126 ± 4 | addition |

* * *

From COC1(O)CN=C1CO

| product | reaction energy (kJ/mol) | barrier (kJ/mol) | kind |
|---|---|---|---|
| C=N/C(CO)=C(/O)OC | -8 ± 3 | 165 ± 3 | ring opening |
| C=N/C(CO)=C(\O)OC | -40 ± 3 | 167 ± 3 | ring opening |
| CO.O=C1CN=C1CO | 47 ± 3 | 186 ± 3 | loss of methanol |
| COC(=O)C/N=C/CO | -123 ± 3 | 218 ± 3 |  |
| CO[C@]12CN[C@@]1(CO)O2 | 81 ± 3 | 307 ± 3 |  |